Lowest calculated barriers found (electronic energies, gas phase; reactants and products apart; closed-shell steps only)

**C=C=C(C)Cl.O=CC1COC1**

| product | barrier (kcal/mol) | reaction energy (kcal/mol) | kind |
|---|---|---|---|
| C=C(Cl)C(=C)C(O)C1COC1 | 27.6 ± 0.8 | -28.1 ± 0.8 | addition |
| C=CC(C)(Cl)OC=C1COC1 | 37.8 ± 0.8 | -19.8 ± 0.8 | addition |
| C=C(Cl)C(=C)OCC1COC1 | 39.3 ± 0.8 | -24.0 ± 0.8 | addition |
| C=C(OC=C1COC1)C(C)Cl | 43.9 ± 0.8 | -21.3 ± 0.8 | addition |

**CC[C@@H](O)[C@H]1CN=NS1**

| product | barrier (kcal/mol) | reaction energy (kcal/mol) | kind |
|---|---|---|---|
| CCC(O)CC=S.N#N | 32.1 ± 0.6 | -31.9 ± 0.7 | loss of nitrogen |
| C=CC(O)CC.N#[N+][S-] | 33.6 ± 0.6 | 8.9 ± 0.7 | retro-[3+2] cycloaddition |
| CC[C@@H](O)[C@H]1CS1.N#N | 38.9 ± 2.1 | -36.5 ± 0.7 | loss of nitrogen |
| CC/C=C1\CN=NS1.O | 69.4 ± 0.6 | 14.6 ± 0.6 | loss of water |
| C/C=C/C1CN=NS1.O | 74.3 ± 0.6 | 14.4 ± 0.6 | loss of water |
| CC[C@@H](O)C[C@H]1N=NS1 | 92.5 ± 0.7 | 21.1 ± 0.6 |  |
| CCC(O)C/C=N\N=S | 93.1 ± 0.7 | 30.6 ± 0.6 |  |

**CC/N=C(\Br)SC**

| product | barrier (kcal/mol) | reaction energy (kcal/mol) | kind |
|---|---|---|---|
| CBr.CCN=C=S | 68.5 ± 0.6 | 6.0 ± 0.5 | loss of bromomethane |
| C=C.CSC(=N)Br | 77.2 ± 0.5 | 23.2 ± 0.5 | loss of ethylene |